Calculated reactions, lowest barriers found (gas phase, electronic energies; products apart; closed-shell steps only; from a machine-learned potential)

Reactions of C[C@]1(F)N[C@]12CC2=O
- C=C([O-])C1=[NH+]C1(C)F: activation energy 0.90 ± 0.03 eV; ΔE = +0.81 ± 0.03 eV
- C/C(F)=[NH+]\C1=C([O-])C1: activation energy 1.64 ± 0.02 eV; ΔE = +0.69 ± 0.02 eV
- CC1=NC12CC2=O.F: activation energy 2.53 ± 0.02 eV; ΔE = +0.82 ± 0.02 eV
- CC(N)(F)C1=CC1=O: activation energy 2.84 ± 0.02 eV; ΔE = -0.87 ± 0.02 eV

* * *

Reactions of CC(C)=COC(=N)NN
- CC(C)C=O.N#CNN: activation energy 1.91 ± 0.03 eV; ΔE = +0.66 ± 0.03 eV
- CC(C)=CO/C(N)=N\N: activation energy 2.20 ± 0.03 eV; ΔE = +0.10 ± 0.03 eV
- CC(C)C=O.N=C=NN: activation energy 2.51 ± 0.03 eV; ΔE = +0.94 ± 0.03 eV
- CC(C)=CO.N=C=NN: activation energy 2.74 ± 0.03 eV; ΔE = +1.26 ± 0.03 eV
- CC(C)=CO.N#CNN: activation energy 2.98 ± 0.03 eV; ΔE = +0.97 ± 0.03 eV
- CC(C)C1OC(=N)N1N: activation energy 3.05 ± 0.03 eV; ΔE = +0.05 ± 0.03 eV
- C=C(C)C=O.N=CNN: activation energy 3.14 ± 0.03 eV; ΔE = +0.65 ± 0.03 eV

* * *

Reactions of NC1CN=CN1
- C1=NC=NC1.N: activation energy 2.05 ± 0.02 eV; ΔE = +0.58 ± 0.02 eV
- N=CC/N=C\N: activation energy 2.71 ± 0.02 eV; ΔE = +0.43 ± 0.02 eV
- N.c1c[nH]cn1: activation energy 3.06 ± 0.02 eV; ΔE = -0.14 ± 0.02 eV
- C=N[CH-]/[NH+]=C/N: activation energy 3.09 ± 0.02 eV; ΔE = +2.48 ± 0.02 eV
- NC1C=N[CH-][NH2+]1: activation energy 3.19 ± 0.02 eV; ΔE = +2.47 ± 0.02 eV

* * *

Reactions of CCNN(C=O)CC
- CC/N=C/O.CC=N: activation energy 2.55 ± 0.02 eV; ΔE = +0.24 ± 0.02 eV
- CCN1C(O)N1CC: activation energy 3.07 ± 0.03 eV; ΔE = +1.14 ± 0.02 eV
- C=NC.CC/N=C/O: activation energy 3.62 ± 0.03 eV; ΔE = +0.65 ± 0.02 eV

* * *

Reactions of CC(Cl)OC(O)(O)CO
- CC(O)Cl.O=C(O)CO: activation energy 1.76 ± 0.03 eV; ΔE = +0.06 ± 0.03 eV
- CC(Cl)OC(=O)CO.O: activation energy 1.77 ± 0.03 eV; ΔE = +0.08 ± 0.03 eV
- CC(Cl)OC(=O)O.CO: activation energy 3.73 ± 0.03 eV; ΔE = +0.12 ± 0.03 eV

* * *

Reactions of COC1C=NOC=N1
- C#N.CO/C=N/C=O: activation energy 1.12 ± 0.02 eV; ΔE = -1.13 ± 0.02 eV
- C#N.CO/C=C/N=O: activation energy 2.07 ± 0.02 eV; ΔE = +1.44 ± 0.02 eV
- C1=NCON=C1.C=O: activation energy 2.24 ± 0.02 eV; ΔE = +0.88 ± 0.02 eV
- COC1=NC2ON2C1: activation energy 2.66 ± 0.03 eV; ΔE = +0.12 ± 0.02 eV

* * *

Reactions of C=C/C(=C\O)C(N)NC
- C/C=C(\C=O)C(N)NC: activation energy 1.20 ± 0.03 eV; ΔE = -0.40 ± 0.03 eV

* * *

Reactions of CC#COC/C=C/C
- C=CC(C)C(C)=C=O: activation energy 0.83 ± 0.01 eV; ΔE = -1.59 ± 0.01 eV
- C=C=CC.CC=C=O: activation energy 1.91 ± 0.01 eV; ΔE = -0.09 ± 0.02 eV
- C/C=C1/OC=CC1C: activation energy 2.74 ± 0.01 eV; ΔE = -1.87 ± 0.02 eV